Computed barriers and reaction energies (gas phase, electronic energies)

C[CH:1]1C2=C[P:2]21>>C/[CH:1]=C1C=[P:2]\1
broken C1–P2
Ea = 61 ± 8 kJ/mol, reaction energy -96 ± 2 kJ/mol

C[CH:1]1C2=C[P:2]21>>C[C:1]1=C2C=[PH:2]21
broken C1–H3; formed P2–H3
Ea = 144 ± 2 kJ/mol, reaction energy 56 ± 1 kJ/mol

C[CH:1]1[C:2]2=C[P:3]12>>C[C:1]1=[CH:2]C=[P:3]1
broken C1–H4, C2–P3; formed C2–H4
Ea = 216 ± 2 kJ/mol, reaction energy -70 ± 1 kJ/mol